[R]CC(=O)OC with cyanomethanide (hydrogen transfer between molecules): computed barriers for 5 substituents R (gas phase, no zero-point energy; relative to the pair in contact; products in contact; lowest routes found; machine-learned potential, ±0.03 eV)

R = trifluoromethyl: COC(=O)CC(F)(F)F.[CH2-]C#N → CC#N.[CH2-]OC(=O)CC(F)(F)F

| R | barrier (eV) | reaction energy (eV) |
|---|---|---|
| hydroxymethyl | 1.46 | 1.24 |
| trifluoromethyl | 0.97 | 0.85 |
| vinyl | 1.14 | 0.93 |
| aminomethyl | 1.15 | 1.03 |
| H | 1.03 | 0.89 |